Addition: 10 computed examples (gas phase, electronic energies; relative to separate molecules; closed-shell steps only; ±0.7 kcal/mol)

(barrier, reaction energy; kcal/mol)
C=C/C=C\O.FC1=CN=[PH]=C1F | O/C=C\CCC1N=PC(F)=C1F | 19.1 | -22.6
C=P.SCc1cccs1 | CPC1C=CS/C1=C/S | 22.0 | -14.7
C1=CCC=C1.CSCS | CSCSC1C=CCC1 | 29.1 | -20.4
C#CC12CN1S2.C=C(N)/C=N/O | C=C(N)[C@H](N=O)C(=C)[C@@]12CN1S2 | 34.7 | -21.0
C=C/C=C/OC.CC(=O)OCS | C=CCC(OC)SCOC(C)=O | 42.5 | -16.0
C1=CCC=C1.NC(=O)CS | NC(=O)[C@H](S)[C@@H]1C=CCC1 | 42.6 | -19.8
Cl.SCOc1ccccc1 | SCOC1=CC=CC(Cl)C1 | 44.5 | 13.1
C=CN(C)C.OCCS | CN(C)CCOCCS | 64.9 | -7.3
COCCS.O=CO | COCC(S)C(O)O | 78.6 | -4.8
C=CC=C.SCC1CC1 | C=CCCC1(CS)CC1 | 86.3 | -20.3